Computed reactions and their energies (gas phase, no zero-point energy; relative to the pair in contact; products in contact; ±0.7 kcal/mol)

reaction, reaction energy (kcal/mol)
Fc1ccc(CCl)cc1.[OH-] >> Fc1ccc([CH-]Cl)cc1.O  -1.7
Fc1ccc(CCl)cc1.[OH-] >> OC1(CCl)C=C[C-](F)C=C1  +14.5